Calculated reactions and barriers (electronic energies, gas phase; products apart; machine-learned potential)

Cl[C@H]1S[C@@H:1]2[CH2:2][C@H:3]1[O:4]2 → ClC(S[CH:1]=[CH2:2])[CH:3]=[O:4] (rearrangement): broken C1-O4, C2-C3; ΔE = -5.1 ± 0.5 kcal/mol, barrier 42.9 ± 2.1 kcal/mol

Cl[C@@H]1[C@@H]2O[C@H:2]([S:1]1)[CH2:3]2 → Cl[C@H]([C@@H]1O[CH:2]=[CH:3]1)[SH:1] (rearrangement): broken S1-C2, C3-H4; formed S1-H4; ΔE = 14.2 ± 0.5 kcal/mol, barrier 54.0 ± 0.5 kcal/mol

O1[C@@H]2S[C@H:2]([Cl:1])[C@H:4]1[CH2:3]2 → O1[C@@H]2S[C@@H:2]([CH2:3]2)[C@@H:4]1[Cl:1] (rearrangement): broken Cl1-C2, C3-C4; formed Cl1-C4, C2-C3; ΔE = -3.1 ± 0.5 kcal/mol, barrier 65.1 ± 2.1 kcal/mol

Cl[C@@H]1S[C@H:1]2C[C@@H]1[O:2]2 → Cl[C@@H]1S[C:1]C[C@@H]1[OH:2] (rearrangement): broken C1-O2, C1-H3; formed O2-H3; ΔE = 22.6 ± 0.5 kcal/mol, barrier 69.2 ± 0.5 kcal/mol

---

CC[C@H](Cl)N1[CH2:1][C@H:2]1O → CCC(Cl)/[N+]([CH2-:1])=[CH:2]/O (ring opening): broken C1-C2; ΔE = 28.2 ± 0.6 kcal/mol, barrier 50.5 ± 0.6 kcal/mol

CC[C@H](Cl)[N:1]1[CH2:2][C@H:3]1O → CCC(Cl)/[N:1]=[C:3](/O)[CH3:2] (rearrangement): broken N1-C2, C3-H4; formed C2-H4; ΔE = -29.2 ± 0.6 kcal/mol, barrier 61.5 ± 2.1 kcal/mol

CC[C@H](Cl)N1[CH2:1][C@H:2]1[OH:3] → CCC(Cl)N1[CH:1]=[CH:2]1.[OH2:3] (loss of water): broken C1-H4, C2-O3; formed O3-H4; ΔE = 56.1 ± 0.6 kcal/mol, barrier 92.2 ± 0.6 kcal/mol